Loss of methanol: 12 computed examples (electronic energies, gas phase; products apart; closed-shell steps only; machine-learned potential)

(barrier, reaction energy; kJ/mol)
- COC(N)(O)/C(F)=C(\O)F → CO.N=C(O)/C(F)=C(\O)F: 237 ± 3, 32 ± 3
- C=C=C(COCC)POC → C#CC(=P)COCC.CO: 233 ± 3, 150 ± 3
- CONC(C)(O)CN → CNC(=O)CN.CO: 263 ± 2, -139 ± 2
- COC(NO)OC → CO.CO/C=N/O: 231 ± 2, 33 ± 2
- CON1C=NN=CCC1 → C1=NCCC=NN=1.CO: 310 ± 3, 5 ± 3
- COC(N=C(C)C)C(C)(C)Cl → C=C(C)/N=C\C(C)(C)Cl.CO: 260 ± 3, 109 ± 3
- CO[C@]1(Cl)NCNC[C@H]1C → CC1CNCN=C1Cl.CO: 265 ± 3, 75 ± 3
- COC(C)(C)/C=C(/C)N → CC(=N)C=C(C)C.CO: 149 ± 3, 67 ± 3
- COC(NO)OC → CO.CO/C=N\O: 233 ± 2, 48 ± 2
- C=C[C@H]1S[C@@]1(NC)OC → C=CC1S/C1=N/C.CO: 266 ± 3, 90 ± 3
- COC(N)(ON)N(C)O → CN(O)C(=N)ON.CO: 232 ± 3, 48 ± 3
- C=C(CCCC=O)OC → C#CCCCC=O.CO: 347 ± 2, 138 ± 2